Easiest reactions found, calculated (gas phase, electronic energies; relative to separate molecules; products apart, ions in contact; closed-shell steps only; machine-learned potential)

# C[C@H]1CC[C@@]12CCN2
1. C=C1CCC1C.C=N; activation energy 247 ± 9 kJ/mol; ΔE = 76 ± 2 kJ/mol
2. CCC(C)C1=NCC1; activation energy 363 ± 2 kJ/mol; ΔE = -42 ± 2 kJ/mol

# C=NC1SC1=O
1. O=C1C=NCS1; activation energy 75 ± 2 kJ/mol; ΔE = -132 ± 2 kJ/mol
2. C=NC=S.[C-]#[O+]; activation energy 130 ± 2 kJ/mol; ΔE = -4 ± 2 kJ/mol
3. C=NC(=O)C=S; activation energy 158 ± 2 kJ/mol; ΔE = -11 ± 2 kJ/mol
4. C=NC(=S)C=O; activation energy 235 ± 2 kJ/mol; ΔE = -7 ± 2 kJ/mol

# C/[O+]=C(/OCC(C)C)OC(C)=O
1. CC(C)COC1=[O+]CC(C)(O)O1; activation energy 369 ± 2 kJ/mol; ΔE = -35 ± 2 kJ/mol

# C=C=C=C(BC)CC
1. C=C(BC)C#CCC; activation energy 51 ± 2 kJ/mol; ΔE = -37 ± 2 kJ/mol
2. C=C.C=CC#CBC; activation energy 213 ± 2 kJ/mol; ΔE = 57 ± 2 kJ/mol
3. CBC1(C#CC)CC1; activation energy 316 ± 2 kJ/mol; ΔE = -14 ± 2 kJ/mol

# N#CCO.[CH2-][S+](C)C
1. C[S+](C)C.N#CC[O-]; activation energy -25 ± 2 kJ/mol; ΔE = -66 ± 2 kJ/mol

# C=C(CC)/C(C)=C(/C)C1C=C1
1. CCC1=C(C)[C@]2(C)[C@H]3[C@H](C1)[C@H]32; activation energy 132 ± 9 kJ/mol; ΔE = -127 ± 2 kJ/mol

# CC1(C)CSC1P
1. CC(C)(C=P)CS; activation energy 221 ± 2 kJ/mol; ΔE = 14 ± 2 kJ/mol
2. C=S.CC(C)=CP; activation energy 233 ± 9 kJ/mol; ΔE = 126 ± 2 kJ/mol
3. C=C(C)C.PC=S; activation energy 263 ± 9 kJ/mol; ΔE = 110 ± 2 kJ/mol
4. C1PS1.C=C(C)C; activation energy 302 ± 2 kJ/mol; ΔE = 31 ± 2 kJ/mol
5. CC[C@]1(C)S[C@H]1P; activation energy 330 ± 2 kJ/mol; ΔE = -7 ± 2 kJ/mol

# CC(O)NC(F)=C=O
1. CC=O.N=C(F)C=O; activation energy 161 ± 3 kJ/mol; ΔE = -26 ± 2 kJ/mol
2. CC1NC(F)=C(O)O1; activation energy 194 ± 2 kJ/mol; ΔE = -32 ± 2 kJ/mol
3. C[C@H]1N[C@H](F)C(=O)O1; activation energy 213 ± 2 kJ/mol; ΔE = -178 ± 2 kJ/mol
4. CC=O.NC(F)=C=O; activation energy 218 ± 2 kJ/mol; ΔE = 59 ± 2 kJ/mol
5. C=CO.N=C(F)C=O; activation energy 223 ± 3 kJ/mol; ΔE = 13 ± 2 kJ/mol
6. C/C=N/C(F)=C=O.O; activation energy 250 ± 2 kJ/mol; ΔE = 43 ± 2 kJ/mol
7. C/C=N\C(F)=C=O.O; activation energy 251 ± 2 kJ/mol; ΔE = 56 ± 2 kJ/mol